Computed reactions and barriers (electronic energies, gas phase; reactants and products apart; from a machine-learned potential)

CC(C=S)C(=[S:1])[C:2](C)(C)[CH2:3][OH:4]>>CC(C=S)C([SH:1])=[C:2](C)C.[CH2:3]=[O:4]
broken C2-C3, O4-H5; formed S1-H5
Ea = 38.6 ± 0.8 kcal/mol   ΔE = 21.8 ± 0.8 kcal/mol

CC(C=S)[C:1](=S)[C:2](C)(CO)[CH3:3]>>CC(C=S)[CH:1]=S.C[C:2](CO)=[CH2:3]
broken C1-C2, C3-H4; formed C1-H4
Ea = 73.8 ± 0.8 kcal/mol   ΔE = 29.0 ± 0.8 kcal/mol

CC(C(=S)C(C)(C)[CH2:2][OH:3])[CH:1]=S>>CC1C(=S)C(C)(C)[CH2:2][C:1]1=S.[OH2:3]
broken C1-H4, C2-O3; formed C1-C2, O3-H4
Ea = 90.0 ± 2.1 kcal/mol   ΔE = -13.7 ± 0.8 kcal/mol

CC(C=S)C(=S)[C:1](C)(C)[CH2:2][OH:3]>>CC(C=S)C(=S)[CH:1](C)C.[CH2:2]=[O:3]
broken C1-C2, O3-H4; formed C1-H4
Ea = 92.3 ± 0.8 kcal/mol   ΔE = 19.0 ± 0.8 kcal/mol

FCCC[OH:3].N=C/[CH:1]=[CH:2]/F>>N=C[CH2:1][CH:2](F)[O:3]CCCF
broken O3-H4; formed C1-H4, C2-O3
Ea = 52.0 ± 0.7 kcal/mol   ΔE = -22.1 ± 0.7 kcal/mol

FCCC[OH:3].N=C/[CH:1]=[CH:2]/F>>N=C[CH:1]([CH2:2]F)[O:3]CCCF
broken O3-H4; formed C1-O3, C2-H4
Ea = 66.5 ± 0.7 kcal/mol   ΔE = -12.3 ± 0.7 kcal/mol